Computed reactions and their energies (gas phase, no zero-point energy; relative to separate molecules; products apart, ions in contact; closed-shell steps only; machine-learned potential)

reaction, reaction energy (kcal/mol)
C=C(N)N1C(=C)C1F >> C=C1N=C(N)CC1F  -53 ± 1
C=C(N)N1C(=C)C1F >> C#CC(F)/N=C(/C)N  -17 ± 1
C=C(N)N1C(=C)C1F >> C=C1CC(N)=NC1F  -52 ± 1
CC(=N)CSN.NCCC(=S)S >> CC(=[NH2+])CSN.NCCC(=S)[S-]  -3 ± 1
CC(=N)CSN.NCCC(=S)S >> C.N=C(CSN)SC(=S)CCN  -1 ± 1
BC(CN)(N=O)[SiH2]OC >> BO/N=C(/CN)[SiH2]OC  -41 ± 1
BC(CN)(N=O)[SiH2]OC >> B/C(=N/O)[SiH2]OC.C=N  11 ± 1
BC(CN)(N=O)[SiH2]OC >> CO[SiH2][C@]1([NH+]=O)[BH2-][C@@H]1N  21 ± 2
BC(CN)(N=O)[SiH2]OC >> CO[SiH]1[BH2-]C(CN)=[NH+]O1  -50 ± 1
CC1=C=CN=C1C >> CC#C[CH-][N+]#CC  -4 ± 2
CC1=C=CN=C1C >> C=C1NC=C=C1C  -10 ± 2
CC1=C=CN=C1C >> CC1=C(C)N=C=C1  -3 ± 2
CC1=C=CN=C1C >> Cc1c#c[nH]c1C  18 ± 2
COC(CN)(SNO)C(=O)O >> COC1(CN)SN(O)C1=O.O  22 ± 1
COC(CN)(SNO)C(=O)O >> COC1(CN)SNOC1=O.O  8 ± 1
COC(CN)(SNO)C(=O)O >> COC1(SNO)CNC1=O.O  19 ± 1
COC(CN)(SNO)C(=O)O >> COC(=S)CN.O=C(O)NO  -8 ± 1
C/C=C(\O)SSC >> C=S.CCC(O)=S  19 ± 1